Lowest calculated barriers found (electronic energies, gas phase; products apart)

CC/N=N\O
  CCO.N#N   energy change -64.8 ± 0.4 kcal/mol, Ea = 41.5 ± 2.0 kcal/mol  (loss of nitrogen)
  C.C=NN=O   energy change 31.2 ± 0.3 kcal/mol, Ea = 74.5 ± 0.4 kcal/mol  (loss of methane)

* * *

CC1=C=CC2CN2C1
  C=NC/C=C\C#CC   energy change -17.8 ± 0.6 kcal/mol, Ea = 19.2 ± 0.7 kcal/mol
  C#CC(=C)C.C1=NC1   energy change 26.4 ± 0.6 kcal/mol, Ea = 47.7 ± 0.6 kcal/mol  (retro-[4+2] cycloaddition)
  CC1=CC=CC=NC1   energy change -56.3 ± 0.6 kcal/mol, Ea = 67.6 ± 2.1 kcal/mol

* * *

N=C[C@@H](O)[C@@H](S)C=O
  [NH2+]=C[C@@H](O)[C@@H]([S-])C=O   energy change 12.2 ± 0.6 kcal/mol, Ea = 35.6 ± 0.6 kcal/mol  ([1,5] hydrogen shift)
  O[C@@H]1C=N[C@H](O)[C@@H]1S   energy change -5.0 ± 0.6 kcal/mol, Ea = 39.7 ± 0.6 kcal/mol
  N=C[C@@H](O)[C@H]1S[C@H]1O   energy change 5.9 ± 0.6 kcal/mol, Ea = 41.3 ± 0.6 kcal/mol
  N=C[C@H]1O[C@H](O)[C@@H]1S   energy change 13.0 ± 0.6 kcal/mol, Ea = 54.6 ± 0.6 kcal/mol
  N=C[C@H]1O[C@@H]1[C@H](O)S   energy change 21.7 ± 0.6 kcal/mol, Ea = 59.3 ± 0.6 kcal/mol
  N=C/C=C(\S)C=O.O   energy change 5.5 ± 0.6 kcal/mol, Ea = 64.2 ± 0.6 kcal/mol  (loss of water)
  N=CC(O)/C(S)=C/O   energy change 6.4 ± 0.6 kcal/mol, Ea = 73.3 ± 0.6 kcal/mol  ([1,3] hydrogen shift)
  C=O.N=CC(O)C=S   energy change 34.8 ± 0.6 kcal/mol, Ea = 77.5 ± 2.1 kcal/mol  (loss of formaldehyde)